Reactions found by calculation (gas phase, electronic energies; products apart; from a machine-learned potential, ±1 kcal/mol)

COP(=O)(OC)OC[C:1](O[CH2:3]C(C)=[O:4])=[O:2] → COP(=O)(OC)OC[C:1]1([OH:2])O[CH:3]=C(C)[O:4]1 (rearrangement): broken C3–H5; formed C1–O4, O2–H5; barrier 51 kcal/mol   ΔE = 17 kcal/mol

CO[P:2](OC)(O[CH2:1]C(=O)OCC(C)=O)=[O:3] → CO[P:2]1(OC)([OH:3])O[CH:1]1C(=O)OCC(C)=O (rearrangement): broken C1–H4; formed C1–P2, O3–H4; barrier 51 kcal/mol   ΔE = 45 kcal/mol

COP(=O)(OC)O[CH2:1]C(OCC(C)=O)=[O:2] → COP(=O)(OC)O/[CH:1]=C(/OCC(C)=O)[OH:2] (rearrangement): broken C1–H3; formed O2–H3; barrier 52 kcal/mol   ΔE = 24 kcal/mol

COP(=O)(OC)[CH2:1]C(OCN(C)C)=[O:2] → COP(=O)(OC)/[CH:1]=C(/OCN(C)C)[OH:2] ([1,3] hydrogen shift): broken C1–H3; formed O2–H3; barrier 54 kcal/mol   ΔE = 10 kcal/mol

O=C(CP(O)(=[O:2])[OH:3])O[CH2:1][Cl:4] → O=C1CP(O)(=[O:3])[O:2][CH2:1]O1.[ClH:4] (loss of hydrogen chloride): broken C1–Cl4, O3–H5; formed C1–O2, Cl4–H5; barrier 50 kcal/mol   ΔE = 13 kcal/mol

O=C(OCCl)[CH2:1]P(O)(O)=[O:2] → O=C(OCCl)[CH:1]=P(O)(O)[OH:2] ([1,3] hydrogen shift): broken C1–H3; formed O2–H3; barrier 50 kcal/mol   ΔE = 17 kcal/mol

O=P(O)(O)C[C:1](=[O:2])[O:3][CH2:4]Cl → Cl[CH:4]=[O:3].O=P(O)(O)C[C:1][OH:2] (fragmentation): broken C1–O3, C4–H5; formed O2–H5; barrier 96 kcal/mol   ΔE = 73 kcal/mol